Computed reactions, easiest found (gas phase, electronic energies; relative to the pair in contact; products in contact; from a machine-learned potential)

reaction, barrier, reaction energy (kcal/mol)
Nc1ccc(/C=C/CCl)cc1.[Br-] >> C=CC(Br)c1ccc(N)cc1.[Cl-]  26.5 ± 0.8  7.5 ± 0.9
C=[NH2+].ClC/C=C/c1ccncc1 >> ClC[C@H]1C=C2C=CN=C[C@H]2C[NH2+]1  18.1 ± 0.9  -3.1 ± 0.8
FC(F)(F)c1ccc(/C=C/CCl)cc1.[OH3+] >> C=C[CH+]c1ccc(C(F)(F)F)cc1.Cl.O  2.1 ± 1.1  -3.6 ± 1.1
C[O-].ClC/C=C/CCl >> C=C=CCCl.CO.[Cl-]  3.1 ± 0.6  -18.3 ± 0.6
C[O-].ClC/C=C/CCl >> C=C/C=C/Cl.CO.[Cl-]  4.3 ± 0.6  -40.6 ± 0.6
C[O-].ClC/C=C/CCl >> CO.ClC/[C-]=C/CCl  7.3 ± 0.6  5.8 ± 0.6
NC/C=C/CCl.[Br-] >> NC/C=C/CBr.[Cl-]  19.3 ± 0.5  10.8 ± 0.6
NC/C=C/CCl.[Br-] >> C=CC(Br)CN.[Cl-]  23.5 ± 0.5  1.6 ± 0.6
NC/C=C/CCl.[Br-] >> ClBr.[CH2-]/C=C/CN  60.9 ± 2.1  44.5 ± 2.1
CC#[O+].CC(=O)O/C=C/CCl >> CC(=O)/[O+]=C(/C)O/C=C/CCl  1.3 ± 0.8  0.5 ± 0.8
CC#[O+].CC(=O)O/C=C/CCl >> C=C1OC(CCl)COC(C)=[O+]1  53.7 ± 0.8  8.9 ± 0.8